Easiest reactions found, calculated (gas phase, electronic energies; reactants and products apart; closed-shell steps only)

{"reactant": "C=CC(=S)N=S.OC#CNCF", "reactions_kcal_mol": [{"product": "O=C=C(CCC(=S)N=S)NCF", "reaction_energy": -53, "barrier": 10, "error": 2, "type": "addition"}]}

* * *

{"reactant": "NC/C=C(/CS)ON", "reactions_kcal_mol": [{"product": "NCCC1(ON)CS1", "reaction_energy": -3, "barrier": 41, "error": 1}]}

* * *

{"reactant": "CC(F)C=C=N.NC(=O)P1CC1", "reactions_kcal_mol": [{"product": "C[C@@H](F)C=C=N[C@](N)(O)P1CC1", "reaction_energy": 6, "barrier": 32, "error": 1, "type": "addition"}, {"product": "CC(F)CC(=N)NC(=O)P1CC1", "reaction_energy": -37, "barrier": 52, "error": 1, "type": "addition"}, {"product": "C/C(F)=C\\C(=N)C(N)(O)P1CC1", "reaction_energy": -7, "barrier": 54, "error": 1, "type": "addition"}]}

* * *

{"reactant": "CC=C=NCOCOC", "reactions_kcal_mol": [{"product": "C=N/C=C/C.COC=O", "reaction_energy": -16, "barrier": 45, "error": 1}, {"product": "C=NC#CC.COCO", "reaction_energy": 26, "barrier": 69, "error": 1}, {"product": "CC=C=NC=O.COC", "reaction_energy": 8, "barrier": 76, "error": 1}]}

* * *

{"reactant": "C/N=C(/F)CN.O=NC(O)F", "reactions_kcal_mol": [{"product": "CN(O/N=C(\\O)F)C(F)CN", "reaction_energy": -2, "barrier": 46, "error": 1, "type": "addition"}, {"product": "C/N=C(/F)CNN=O.OCF", "reaction_energy": -1, "barrier": 65, "error": 1}]}

* * *

{"reactant": "C=CSN=N.C=NP", "reactions_kcal_mol": [{"product": "CC(CN=P)SN=N", "reaction_energy": -25, "barrier": 24, "error": 1, "type": "addition"}, {"product": "N=NSCCCN=P", "reaction_energy": -26, "barrier": 26, "error": 1, "type": "addition"}]}